Isomers by computed energy, kcal/mol (gas phase, electronic energies; best shapes found; machine-learned potential, ±0.6 kcal/mol)

COC(=O)/C=C/CN  0.0
COC(=O)[C@@H]1C[C@H]1N  3.7
COC(=O)CC1CN1  11.5
COC(O)=C=CCN  44.8
COC(=O)/C=[C-]/C[NH3+]  69.1

C#C/C=C\C(=O)OCCCl  0.0
O=C=CC=C=COCCCl  21.1
ClCCOC1=CC=C=CO1  36.4

CSC1C[O+]=C(C)O1  0.0
C/[S+]=C\COC(C)=O  11.2
C=C[S+](C)OC(C)=O  18.8

CC/C=C/C(=O)OCc1ccco1  0.0
CC[C@@H]1C=C2OC[C@@]3(OC=C[C@@H]13)O2  47.2
CC[C@@H]1[C@H]2C(=O)OC[C@@]13C=C[C@@H]2O3  60.3

CCCCC(=S)C=N  0.0
CC/C=C\C(S)=C/N  2.7
CCC/C=C(/S)C=N  3.0
C=C/C(S)=C\NCC  8.3

C[C@@]1(F)C(=N)C[C@@H](F)C1=O  0.0
C[C@@H](F)C(=O)[C@](C)(F)C#N  0.7
C/C(F)=C(\O)C(C)(F)C#N  9.2